Calculated reactions, lowest barriers found (electronic energies, gas phase; products apart; ±1.5 kJ/mol)

**COC(O)Cl**

| product | barrier (kJ/mol) | reaction energy (kJ/mol) | kind |
|---|---|---|---|
| COC=O.Cl | 79 | -15 | loss of hydrogen chloride |
| CO.O=CCl | 195 | 47 | loss of methanol |
| CCl.O=CO | 258 | -31 | loss of chloromethane |
| Cl.OC1CO1 | 269 | 105 | loss of hydrogen chloride |
| COC(=O)Cl.[H][H] | 358 | 49 | loss of hydrogen |